Isomers, calculated energies in kJ/mol (gas phase, electronic energies; best shapes found; from a machine-learned potential, ±3 kJ/mol)

| isomer | energy |
|---|---|
| CCC1CSC(=O)OC1=O | 0 |
| C[C@H]1[C@H]2CS[C@]1(O)OC2=O | 12 |
| CCC1=C(O)OC(=O)SC1 | 71 |
| C=C(CC)C(=O)OC(O)=S | 85 |
| CCC(C=S)C(=O)OC=O | 99 |

---

| isomer | energy |
|---|---|
| [SiH3]C1=CCCCCO1 | 0 |
| C=CCOC([SiH3])C=C | 109 |
| C=CCO[C@H]1[SiH2][C@@H]1C | 148 |